Lowest calculated barriers found (electronic energies, gas phase; reactants and products apart; closed-shell steps only; machine-learned potential)

From C=C=CN.N/C=N\OC=O

| product | reaction energy (kcal/mol) | barrier (kcal/mol) |
|---|---|---|
| C=C(C=N)C(O)O/N=C\N | -23.9 ± 0.7 | 14.8 ± 0.7 |

From CO/C(O)=C(\CN)CO

| product | reaction energy (kcal/mol) | barrier (kcal/mol) |
|---|---|---|
| C=C(CN)C(=O)OC.O | -13.3 ± 0.6 | 20.3 ± 0.6 |
| CO.NCC(=C=O)CO | 16.2 ± 0.6 | 46.5 ± 0.6 |

From C=C[C@](C)(N)[C@@H](C)CC

| product | reaction energy (kcal/mol) | barrier (kcal/mol) |
|---|---|---|
| C/C=C(\C)N.C=CCC | 18.0 ± 0.6 | 55.7 ± 0.6 |
| C=CC(C)=N.CCCC | 12.0 ± 0.6 | 99.2 ± 0.6 |
| C[C@H]1CCCC[C@]1(C)N | -23.2 ± 0.6 | 108.8 ± 0.6 |

From C=C(O)C(=O)/C(=C\S)CS

| product | reaction energy (kcal/mol) | barrier (kcal/mol) |
|---|---|---|
| C=C(O)/C(O)=C(/C=S)CS | 2.0 ± 0.7 | 9.2 ± 0.7 |
| CC(=O)/C(O)=C(\C=S)CS | -5.2 ± 0.7 | 26.9 ± 0.7 |
| CC1(O)SC=C(CS)C1=O | -20.3 ± 0.7 | 35.7 ± 2.1 |
| CC(=[OH+])C(=O)/C(=C\S)C[S-] | 34.7 ± 2.1 | 39.1 ± 2.1 |
| O=C1/C(=C\S)CSCC1O | -16.2 ± 0.7 | 48.9 ± 0.7 |
| C/C(O)=C([O-])\C(C=[SH+])=C/S | 31.4 ± 2.1 | 59.1 ± 2.1 |
| C=C=O.O=C=C(CS)CS | 26.2 ± 0.8 | 65.2 ± 0.8 |

From BC(=O)OCS

| product | reaction energy (kcal/mol) | barrier (kcal/mol) |
|---|---|---|
| [O+]#C[BH2-]OCS | -18.0 ± 0.4 | 8.9 ± 0.4 |
| BOCS.[C-]#[O+] | -22.0 ± 0.4 | 8.9 ± 0.4 |
| BC(=O)O.C=S | 21.8 ± 0.4 | 30.2 ± 0.4 |

From SCC1C=C=CCC1

| product | reaction energy (kcal/mol) | barrier (kcal/mol) |
|---|---|---|
| C1=C[C@H]2CC[C@@H]1CS2 | -53.3 ± 0.6 | 27.1 ± 0.6 |
| C#CC=C.C=CCS | 17.8 ± 0.6 | 48.3 ± 0.6 |

From CNC1=CC(O)SSC1

| product | reaction energy (kcal/mol) | barrier (kcal/mol) |
|---|---|---|
| CN/C(=C/C=O)CSS | 1.6 ± 0.6 | 44.3 ± 0.7 |
| CNC1(CC=O)CS1=S | 22.3 ± 0.6 | 57.5 ± 0.6 |
| C/[NH+]=C(/CC=O)CS[S-] | 19.9 ± 0.7 | 60.4 ± 0.6 |

From CC#CN(C)C(N)N

| product | reaction energy (kcal/mol) | barrier (kcal/mol) |
|---|---|---|
| CC=C=NC.N=CN | -1.6 ± 0.6 | 31.9 ± 0.6 |
| CC#CN(C)C=N.N | 6.2 ± 0.6 | 56.0 ± 0.6 |
| C=[N+](/[C-]=C/C)C(N)N | 29.0 ± 0.6 | 64.3 ± 0.6 |

From C[C@H]1C[C@@]12C[C@]2(C)N

| product | reaction energy (kcal/mol) | barrier (kcal/mol) |
|---|---|---|
| C=C(N)[C@@]1(C)C[C@@H]1C | -17.3 ± 0.6 | 56.6 ± 0.6 |

From BC(CC)(CCCN)OC

| product | reaction energy (kcal/mol) | barrier (kcal/mol) |
|---|---|---|
| B/C(=C\CCN)CC.CO | 8.4 ± 0.7 | 63.3 ± 0.7 |
| B=C(CC)CCCN.CO | 27.8 ± 0.7 | 83.0 ± 0.7 |

From C[C@]12OC[C@H]1C(=O)O2

| product | reaction energy (kcal/mol) | barrier (kcal/mol) |
|---|---|---|
| CC1=CCO1.O=C=O | -4.8 ± 0.3 | 27.0 ± 0.3 |
| CC(=O)OCC=C=O | -13.4 ± 0.4 | 31.4 ± 0.3 |

From CN[C@]1(C)CN[C@@](N)(F)[SiH2]O1

| product | reaction energy (kcal/mol) | barrier (kcal/mol) |
|---|---|---|
| CNC1(C)CN=C(N)[SiH2]O1.F | 6.4 ± 0.8 | 27.9 ± 0.8 |
| CN[C@]1(C)CN[C@@]([NH3+])(F)[SiH-]O1 | 55.3 ± 0.8 | 70.8 ± 0.8 |